Loss of hydrogen sulfide, calculated (gas phase, electronic energies; products apart; closed-shell steps only; machine-learned potential, ±0.6 kcal/mol)

(barrier, reaction energy; kcal/mol)
- COCNC1(S)CS1 → COC/N=C1/CS1.S: 48.6, 18.6
- CCS[C@]1(N)N[C@@]1(N)S → CCSC(=N)C(=N)N.S: 32.1, -12.9
- C/N=C(\S)PC(C)OC → CN=C=PC(C)OC.S: 46.9, 21.0
- N/C(S)=C\CCF → N=C=CCCF.S: 65.4, 27.9
- C/N=C(/C)C(S)C=O → C=N/C(C)=C/C=O.S: 56.3, 14.4
- CO[C@H](C)[C@H](C)CCS → C=C[C@@H](C)[C@@H](C)OC.S: 74.0, 20.1